Isomers by computed energy, kcal/mol (electronic energies, gas phase; best shapes found; ±0.7 kcal/mol)

ClC1CCSS1  0
C=CC(Cl)SS  16
S=CCC(S)Cl  20

C[C@@H]1C(CN=O)=N[C@H]1C=O  0
C=C1C(CN=O)=NC1CO  10
C=C/C(C)=C(/CN=O)N=O  34
CC1=C(CN=O)N2OCC12  54